Calculated relative energies of isomers, kcal/mol (electronic energies, gas phase; best shapes found; ±0.6 kcal/mol)

F[C@H](Cl)[C@@H]1S[C@H]1CS  0
F[C@H](Cl)[C@@H]1SC[C@@H]1S  2
F[C@H](Cl)[C@@H]1S[C@@H]1CS  2
F/C(Cl)=C/C(S)CS  8
FC(S)(Cl)/C=C\CS  11

---

C[C@H]1C(=S)CO[C@@]1(C)O  0
CC(=O)C(C)C(=S)CO  6
CC1=C(CO)SOC1C  24
C=C1O[C@](S)(CO)[C@@H]1C  28
CC(=[OH+])C(C)/C([S-])=C\O  54